Computed reactions, easiest found (gas phase, electronic energies; reactants and products apart; from a machine-learned potential)

Reactant: CSC1=C(F)NC(C)(CO)S1
Product: CS[C@H]1S[C@]2(C)CO[C@@]1(F)N2
Barrier: 49.5 ± 0.8 kcal/mol
Reaction energy: -9.7 ± 0.8 kcal/mol

Reactant: CSC1=C(F)NC(C)(CO)S1
Product: CS[C@]12OC[C@](C)(N[C@H]1F)S2
Barrier: 56.6 ± 0.8 kcal/mol
Reaction energy: -3.6 ± 0.8 kcal/mol

Reactant: CSC1=C(F)NC(C)(CO)S1
Product: CSC(=S)C(F)/N=C(/C)CO
Barrier: 73.8 ± 0.8 kcal/mol
Reaction energy: 8.3 ± 0.8 kcal/mol

* * *

Reactant: NC12O[S+]1[C-]2Cl.O=C1CCC1
Product: NC(=O)C1(Cl)SOC12CCC2
Barrier: 16.7 ± 0.8 kcal/mol
Reaction energy: -37.4 ± 0.8 kcal/mol

Reactant: NC12O[S+]1[C-]2Cl.O=C1CCC1
Product: N=C1OSC1(Cl)C1(O)CCC1
Barrier: 22.8 ± 0.8 kcal/mol
Reaction energy: -22.1 ± 0.8 kcal/mol

Reactant: NC12O[S+]1[C-]2Cl.O=C1CCC1
Product: CCCC(=O)NC12O[S+]1[C-]2Cl
Barrier: 55.5 ± 0.8 kcal/mol
Reaction energy: -36.6 ± 0.8 kcal/mol

* * *

Reactant: OC1COC12CC2
Product: CC[C@]12OC[C@H]1O2
Barrier: 49.5 ± 0.4 kcal/mol
Reaction energy: 1.4 ± 0.3 kcal/mol

Reactant: OC1COC12CC2
Product: C=O.OC=C1CC1
Barrier: 75.1 ± 0.4 kcal/mol
Reaction energy: 18.1 ± 0.3 kcal/mol

Reactant: OC1COC12CC2
Product: OC1(C2CO2)CC1
Barrier: 75.5 ± 0.3 kcal/mol
Reaction energy: -0.9 ± 0.3 kcal/mol

Reactant: OC1COC12CC2
Product: OCC(O)C1=CC1
Barrier: 80.2 ± 0.3 kcal/mol
Reaction energy: 15.1 ± 0.3 kcal/mol

Reactant: OC1COC12CC2
Product: C1=CC2(CC2)O1.O
Barrier: 80.4 ± 0.3 kcal/mol
Reaction energy: 18.8 ± 0.3 kcal/mol

Reactant: OC1COC12CC2
Product: COC1(C=O)CC1
Barrier: 82.8 ± 0.3 kcal/mol
Reaction energy: -12.4 ± 0.3 kcal/mol

Reactant: OC1COC12CC2
Product: OCCC1=CCO1
Barrier: 84.5 ± 0.3 kcal/mol
Reaction energy: -6.5 ± 0.3 kcal/mol